Computed reactions and barriers (electronic energies, gas phase; products apart; closed-shell steps only)

C=C=C(C)O[CH2:1]C(C)=[NH:2]>>C=C=C(C)O/[CH:1]=C(\C)[NH2:2]
broken C1–H3; formed N2–H3
barrier 67.3 ± 0.6 kcal/mol, reaction energy 5.2 ± 0.6 kcal/mol

CC(OCC(=N)[CH3:3])=[C:2]=[CH2:1]>>CC1=[CH:2][CH2:1][CH2:3]C(=N)CO1
broken C3–H4; formed C1–C3, C2–H4
barrier 98.5 ± 0.6 kcal/mol, reaction energy -29.8 ± 0.6 kcal/mol

C=C=C(C)OC[C:1]([CH3:2])=[NH:3]>>C=C=C(C)OC[C:1]#[N:3].[CH4:2]
broken C1–C2, N3–H4; formed C2–H4
barrier 102.7 ± 0.7 kcal/mol, reaction energy 9.3 ± 0.6 kcal/mol


BrC#C[C:2]1([CH3:1])C[CH2:3]1>>BrC#C[C:2](C[CH3:3])=[CH2:1]
broken C1–H4, C2–C3; formed C3–H4
barrier 70.5 ± 2.1 kcal/mol, reaction energy -7.5 ± 0.5 kcal/mol

CC1([C:1]#[C:2]Br)C[CH2:3]1>>C[C@]12C[C@H:3]1/[C:1]2=[CH:2]/Br
broken C3–H4; formed C1–C3, C2–H4
barrier 86.0 ± 2.1 kcal/mol, reaction energy 4.4 ± 0.5 kcal/mol

C[C:1]1(C#[C:2]Br)[CH2:3][CH2:4]1>>C[C:1](=C=[CH:2]Br)[CH:3]=[CH2:4]
broken C1–C4, C3–H5; formed C2–H5
barrier 88.9 ± 2.1 kcal/mol, reaction energy -15.1 ± 0.5 kcal/mol

Br[C:3]#C[C:2]1([CH3:1])CC1>>Br[C:3](=C=[C:2]1CC1)[CH3:1]
broken C1–C2; formed C1–C3
barrier 93.3 ± 2.1 kcal/mol, reaction energy 2.2 ± 0.5 kcal/mol


C=[C:1]([NH2:2])[O:3]/C=[C:4](\O)NC>>C=[C:1]=[NH:2].CN[CH:4](O)C=[O:3]
broken C1–O3, N2–H5; formed C4–H5
barrier 56.7 ± 0.6 kcal/mol, reaction energy 18.1 ± 0.6 kcal/mol

C=[C:1](N)[O:2]/C=C(/NC)[OH:3]>>C=[CH:1]N.CNC(C=[O:2])=[O:3]
broken C1–O2, O3–H4; formed C1–H4
barrier 56.9 ± 2.1 kcal/mol, reaction energy -12.8 ± 0.6 kcal/mol

C=C(N)O/[CH:1]=C(\O)[NH:2]C>>C=C(N)O[CH2:1]/C(O)=[N:2]/C
broken N2–H3; formed C1–H3
barrier 61.3 ± 0.6 kcal/mol, reaction energy -8.4 ± 0.6 kcal/mol

CN/C(O)=C/OC(=[CH2:1])[NH2:2]>>CN/C(O)=C/OC([CH3:1])=[NH:2]
broken N2–H3; formed C1–H3
barrier 62.3 ± 0.6 kcal/mol, reaction energy -12.5 ± 0.6 kcal/mol